Calculated reactions, lowest barriers found (gas phase, electronic energies; from a machine-learned potential)

Reactant: C=C=C1OCC=C2SC12
Product: C=C[C@]12S[C@H]1C(=O)C2=C
Barrier: 33.9 ± 0.7 kcal/mol
Reaction energy: -34.5 ± 0.6 kcal/mol

Reactant: C=C=C1OCC=C2SC12
Product: C#CC1=CC(S)=CCO1
Barrier: 37.0 ± 0.7 kcal/mol
Reaction energy: -26.6 ± 0.6 kcal/mol

Reactant: C=C=C1OCC=C2SC12
Product: C=C=C1CC(=S)C=CO1
Barrier: 45.4 ± 2.1 kcal/mol
Reaction energy: -33.3 ± 0.6 kcal/mol

Reactant: C=C=C1OCC=C2SC12
Product: C=Cc1cc(=S)cco1
Barrier: 59.0 ± 0.6 kcal/mol
Reaction energy: -65.2 ± 0.6 kcal/mol